Computed reactions, easiest found (gas phase, electronic energies; reactants and products apart)

reaction, barrier, reaction energy (kcal/mol)
CC=C=C(C)C(=O)O>>CC#CCC.O=C=O  42.9 ± 0.3  -3.9 ± 0.3
CC=C=C(C)C(=O)O>>Cc1cc(C)c(O)o1  63.6 ± 0.3  -8.8 ± 0.3
CC=C=C(C)C(=O)O>>C=CC1=C(C)C1(O)O  66.2 ± 0.3  42.4 ± 0.3
CC=C=C(C)C(=O)O>>CC=C=CC.O=C=O  67.5 ± 0.3  -1.8 ± 0.3
CC=C=C(C)C(=O)O>>CC#CC(C)=C=O.O  69.3 ± 0.4  37.3 ± 0.3
CC(N)(N)SP1S[O+]1[BH-]1COC1F>>C=[O+]C(F)BOP([S-])SC(C)(N)N  11.4 ± 0.9  -23.8 ± 2.2
C/C=C1\OP1C.N=C1C=NC=N1>>C[C@@H]1[C@H]2N=CN(C2=N)[C@]12OP2C  19.6 ± 0.8  -17.9 ± 0.8
C/C=C1\OP1C.N=C1C=NC=N1>>C[C@@H]1N2C=N[C@@H](C2=N)[C@]12OP2C  23.2 ± 0.8  -16.0 ± 0.8
C/C=C1\OP1C.N=C1C=NC=N1>>C=C[C@@]1([C@@H]2N=CN=C2N)OP1C  24.3 ± 0.9  -41.4 ± 0.8
CC1(ON=C=O)CN1>>CC12C[NH+]1C([O-])=NO2  4.0 ± 0.6  3.5 ± 0.6
CC1(ON=C=O)CN1>>CC(=O)NCOC#N  33.6 ± 0.6  -62.7 ± 0.6
CC1(ON=C=O)CN1>>CC(=O)NCN=C=O  35.5 ± 2.1  -87.2 ± 0.6
CC1(ON=C=O)CN1>>C=C1CN1.O=C=NO  68.4 ± 0.6  31.5 ± 0.6
C=CC1OC(OP)=C1C>>C=C/C=C(\C)C(=O)OP  17.6 ± 0.6  -43.9 ± 0.6
C=CC1OC(OP)=C1C>>C=C/C=C(/C)C(=O)OP  28.5 ± 0.6  -42.0 ± 0.6
C=CC1OC(OP)=C1C>>C=CC=O.CC#COP  68.5 ± 0.6  27.4 ± 0.6
C=C(C)C(C)(O)Br>>Br.C=C(C)C(C)=O  24.3 ± 0.5  7.2 ± 0.5
C=C(C)C(C)(O)Br>>CC(=O)C(C)(C)Br  52.7 ± 0.5  -12.2 ± 0.5
C=C(C)C(C)(O)Br>>C=C(C)C(O)CBr  62.9 ± 0.5  5.2 ± 0.5
C=C(C)C(C)(O)Br>>CC1(C)OC1(C)Br  65.6 ± 0.6  9.3 ± 0.5
C=C(C)C(C)(O)Br>>C=C(C)C(=C)Br.O  75.2 ± 0.5  16.3 ± 0.5
C=C(C)C(C)(O)Br>>C=CC.CC(=O)Br  86.3 ± 0.5  9.5 ± 0.5
N/C=C(/P)C(N)=O>>N=C/C(P)=C(/N)O  10.7 ± 0.5  10.2 ± 0.5
N/C=C(/P)C(N)=O>>N=C(O)/C(P)=C\N  45.0 ± 0.5  12.9 ± 0.5
N/C=C(/P)C(N)=O>>NCC(=P)C(N)=O  62.3 ± 0.5  13.2 ± 0.5
C=C/C(C)=C\N.FCNC[SiH3]>>C/C=C(/C)C(N)[SiH2]CNCF  42.3 ± 0.8  -17.9 ± 0.8
C=C/C(C)=C\N.FCNC[SiH3]>>C=C[C@@H](C)[C@@H](N)N(CF)C[SiH3]  57.8 ± 0.8  -9.1 ± 0.8